Ring opening, calculated reaction energy (electronic energies, gas phase; from a machine-learned potential)

reaction energy in kcal/mol
BOC1=C(N)CC1 | BOC(=C)C(=C)N | -6.6 ± 0.5
CCC1CN=CC(F)=N1 | C=N/C=C(F)\N=C\CC | 23.5 ± 0.6
C/C=N/C1=C(S)CC1 | C=C(S)C(=C)/N=C/C | -2.6 ± 0.6
CC(=S)C1([SiH3])OP1 | C/C([S-])=C(/[SiH3])[O+]=P | 18.9 ± 2.1
N=NC12C=NCC1=CC2 | C=CC1=C(N=N)C=NC1 | -34.1 ± 0.6
C#C[C@H]1C2=C[C@@H]1N(C(=O)F)O2 | C#C/C=C1\C=CN(C(=O)F)O1 | -109.8 ± 2.2